Calculated reaction energies (electronic energies, gas phase; products apart; closed-shell steps only; ±0.019 eV)

Reactant: [BH3-][NH2+]CC(=O)O
Product: BNCC(=O)O.[H][H]
Reaction energy: -0.04 eV

Reactant: [BH3-][NH2+]CC(=O)O
Product: O=C1C[NH2+][BH2-]O1.[H][H]
Reaction energy: -0.32 eV

Reactant: [BH3-][NH2+]CC(=O)O
Product: O=CC[NH2+][BH2-]O
Reaction energy: -0.56 eV

Reactant: [BH3-][NH2+]CC(=O)O
Product: O.O=C1[BH2-][NH2+]C1
Reaction energy: +0.95 eV

Reactant: [BH3-][NH2+]CC(=O)O
Product: OC1(O)[BH2-][NH2+]C1
Reaction energy: +0.59 eV

Reactant: [BH3-][NH2+]CC(=O)O
Product: [BH3-][NH2+]C=C(O)O
Reaction energy: +1.01 eV

Reactant: [BH3-][NH2+]CC(=O)O
Product: O=C=O.[BH3-][NH2+]C
Reaction energy: -0.36 eV

Reactant: [BH3-][NH2+]CC(=O)O
Product: B[NH2+]CC([O-])O
Reaction energy: +2.43 eV

---

Reactant: CC1=C(N)CC(O)C1(C)C
Product: CC1=C(N)C=CC1(C)C.O
Reaction energy: +0.48 eV

Reactant: CC1=C(N)CC(O)C1(C)C
Product: CC(C)=C(C)C(N)CC=O
Reaction energy: +0.78 eV

Reactant: CC1=C(N)CC(O)C1(C)C
Product: C[C@@H]1C(C)(C)[C@]2(O)C[C@]12N
Reaction energy: +1.44 eV

Reactant: CC1=C(N)CC(O)C1(C)C
Product: C/C(=C(\N)CC=O)C(C)C
Reaction energy: +0.53 eV

Reactant: CC1=C(N)CC(O)C1(C)C
Product: C/C(N)=C(/C)C(C)(C)C=O
Reaction energy: +0.55 eV

Reactant: CC1=C(N)CC(O)C1(C)C
Product: CC(=C=N)C(C)(C)C(C)O
Reaction energy: +1.12 eV

---

Reactant: [BH3-]/[O+]=C/C(=O)OC
Product: BOCC(=O)OC
Reaction energy: -2.05 eV